[1,3] shift of a group: 6 computed examples (gas phase, electronic energies; closed-shell steps only)

(barrier, reaction energy; kcal/mol)
- CC1(Cl)CCOC(O)=N1 → CC1=NC(O)(Cl)OCC1: 30.3 ± 0.6, 10.3 ± 0.6
- Nc1ccc([C@H]2CC[C@@H]([N+](=O)[O-])C2=O)cc1 → Nc1ccc(C2CCC=[N+]([O-])OC2=O)cc1: 48.6 ± 1.1, 12.3 ± 1.1
- CC(=N)C(C=S)N(C)N → CC(=N)[NH2+]N(C)/C=C\[S-]: 49.9 ± 0.6, 40.8 ± 0.6
- FC(F)(F)OC=S → O=CSC(F)(F)F: 58.5 ± 0.5, -1.1 ± 0.5
- C/C=N/C(CCl)OC → COC(C)/N=C\CCl: 66.0 ± 0.6, 4.8 ± 0.6
- C=C(C)C=S → C=C=CSC: 93.4 ± 0.4, 19.6 ± 0.3